Calculated reaction energies (electronic energies, gas phase; products apart; ±0.6 kcal/mol)

C=C(CCC)PCC
→ C=C.CCCC(C)=P: reaction energy 25.7 kcal/mol  (loss of ethylene)
→ CCCC1CP1CC: reaction energy -4.5 kcal/mol
→ CCC/C(C)=P/CC: reaction energy -2.0 kcal/mol  ([1,3] hydrogen shift)
→ CCCC(=P)CCC: reaction energy 0.5 kcal/mol  ([1,3] shift of a group)
→ C.C=PC(=C)CCC: reaction energy 17.8 kcal/mol  (loss of methane)
→ C=C=PCC.CCC: reaction energy 30.0 kcal/mol